Computed reactions, easiest found (gas phase, electronic energies; reactants and products apart; closed-shell steps only; ±0.6 kcal/mol)

Start: C=COSO.NC1=CPCC1
- NC1(CCOSO)C=PCC1: ΔE = -19 kcal/mol; Ea = 29 kcal/mol
- C[C@@H](OSO)[C@@H]1PCCC1=N: ΔE = -30 kcal/mol; Ea = 36 kcal/mol
- C[C@@H](OSO)[C@H]1PCC=C1N: ΔE = -27 kcal/mol; Ea = 37 kcal/mol
- NC1=CCPC1CCOSO: ΔE = -23 kcal/mol; Ea = 39 kcal/mol
- N=C1CCPC1CCOSO: ΔE = -24 kcal/mol; Ea = 39 kcal/mol
Start: CNOC(N)CO
- CNO.N=CCO: ΔE = +19 kcal/mol; Ea = 52 kcal/mol
- C=N.NC(O)CO: ΔE = -17 kcal/mol; Ea = 60 kcal/mol
- CNO/C=C/O.N: ΔE = +24 kcal/mol; Ea = 80 kcal/mol
- C=C(N)ONC.O: ΔE = +12 kcal/mol; Ea = 81 kcal/mol
- NCOC(N)CO: ΔE = -34 kcal/mol; Ea = 84 kcal/mol
Start: C=NCC(F)(P)NC
- C=NC/C(P)=N/C.F: ΔE = +11 kcal/mol; Ea = 34 kcal/mol
- C=NCC(=P)NC.F: ΔE = +4 kcal/mol; Ea = 35 kcal/mol
- C=NC/C(P)=N\C.F: ΔE = +15 kcal/mol; Ea = 41 kcal/mol
- C=NC.CNC(F)=P: ΔE = +18 kcal/mol; Ea = 54 kcal/mol
- C/N=C(/F)P.C=NC: ΔE = +19 kcal/mol; Ea = 55 kcal/mol
- C/N=C(\F)P.C=NC: ΔE = +18 kcal/mol; Ea = 56 kcal/mol
- C=NC/C(F)=N\C.P: ΔE = +18 kcal/mol; Ea = 60 kcal/mol
- C=NC/C(F)=N/C.P: ΔE = +16 kcal/mol; Ea = 67 kcal/mol